Calculated reactions, lowest barriers found (gas phase, electronic energies; products apart; closed-shell steps only)

product, barrier, reaction energy (kJ/mol)

Reactions of CC1=C=NSCC1C
C[C@H]1CS[C@@]1(C)C#N	42 ± 9	-183 ± 2  ([1,3] shift of a group)
C=CC.CC#CN=S	204 ± 2	177 ± 9  (retro-[4+2] cycloaddition)
C=CCSNC#CC	210 ± 2	46 ± 2

Reactions of PCC(CS)CS
C=C(CP)CS.S	309 ± 2	77 ± 2  (loss of hydrogen sulfide)
CC(CS)CSP	342 ± 2	-50 ± 2
PCC(C=S)CS.[H][H]	356 ± 2	146 ± 2  (loss of hydrogen)
PCCC(S)CS	377 ± 2	0 ± 2